Computed reactions and barriers (gas phase, no zero-point energy; products apart; closed-shell steps only)

reactant: CC(=[CH2:1])[C:2](C)(C(N)=O)[CH2:3][OH:4]
product: CC([CH3:1])=[C:2](C)C(N)=O.[CH2:3]=[O:4]
bonds: broken C2-C3, O4-H5; formed C1-H5
barrier: 48.2 ± 0.7 kcal/mol
reaction energy: +22.1 ± 0.7 kcal/mol

reactant: C=C(C)C(C)(CO)C([NH2:1])=[O:2]
product: C=C(C)C(C)(CO)C(=[NH:1])[OH:2]
bonds: broken N1-H3; formed O2-H3
barrier: 50.8 ± 0.7 kcal/mol
reaction energy: +14.8 ± 0.7 kcal/mol

reactant: CC(=[CH2:1])[C:2](C)(CO)[C:3](=O)[NH2:4]
product: CC([CH3:1])=[C:2](C)CO.O=[C:3]=[NH:4]
bonds: broken C2-C3, N4-H5; formed C1-H5
barrier: 58.6 ± 0.7 kcal/mol
reaction energy: +19.7 ± 0.7 kcal/mol

reactant: C=C(C)[C:1](C)(CO)[C:2](=O)[NH2:3]
product: C=C(C)[CH:1](C)CO.O=[C:2]=[NH:3]
bonds: broken C1-C2, N3-H4; formed C1-H4
barrier: 89.5 ± 0.7 kcal/mol
reaction energy: +18.9 ± 0.7 kcal/mol

reactant: C=C(C)[C:1](C)(C(N)=O)[CH2:2][OH:3]
product: C=C(C)[CH:1](C)C(N)=O.[CH2:2]=[O:3]
bonds: broken C1-C2, O3-H4; formed C1-H4
barrier: 95.0 ± 0.7 kcal/mol
reaction energy: +21.4 ± 0.7 kcal/mol

reactant: CC(CO)(C(=[CH2:1])[CH3:2])[C:3](N)=[O:4]
product: C[C@@]1(CO)C(=[CH2:2])[CH2:1][O:4][C@H:3]1N
bonds: broken C2-H5; formed C1-O4, C3-H5
barrier: 98.3 ± 2.1 kcal/mol
reaction energy: +19.8 ± 0.7 kcal/mol


reactant: C[C@H]1C[SiH2][C@@:1](N)([OH:2])[O:3]1
product: CC(C[SiH2][C:1](N)=[O:2])[OH:3]
bonds: broken C1-O3, O2-H4; formed O3-H4
barrier: 23.3 ± 0.6 kcal/mol
reaction energy: -14.3 ± 0.6 kcal/mol

reactant: C[C@H]1C[SiH2][C@@:1]([NH2:2])([OH:3])O1
product: CC1C[SiH2][C:1](=[O:3])O1.[NH3:2]
bonds: broken C1-N2, O3-H4; formed N2-H4
barrier: 39.5 ± 0.6 kcal/mol
reaction energy: -1.6 ± 0.6 kcal/mol

reactant: C[C@H]1C[SiH2][C@:1](O)([NH2:2])[O:3]1
product: CC(C[SiH2][C:1](O)=[NH:2])[OH:3]
bonds: broken C1-O3, N2-H4; formed O3-H4
barrier: 46.5 ± 0.6 kcal/mol
reaction energy: -1.0 ± 0.6 kcal/mol

reactant: C[C@H]1C[SiH2][C@@:1]([NH2:2])([OH:3])O1
product: CC1C[SiH2][C:1](=[NH:2])O1.[OH2:3]
bonds: broken C1-O3, N2-H4; formed O3-H4
barrier: 47.3 ± 0.6 kcal/mol
reaction energy: +6.7 ± 0.6 kcal/mol

reactant: C[C@H:1]1[CH2:2][SiH2][C@@](N)(O)[O:3]1
product: C/[CH:1]=[CH:2]/[SiH2]C(N)(O)[OH:3]
bonds: broken C1-O3, C2-H4; formed O3-H4
barrier: 72.6 ± 0.6 kcal/mol
reaction energy: +8.7 ± 0.6 kcal/mol


reactant: C[SiH2:1][CH2:2][CH2:3][N:4](C)C
product: C[SiH2:1][N:4](C)C.[CH2:2]=[CH2:3]
bonds: broken Si1-C2, C3-N4; formed Si1-N4
barrier: 47.5 ± 0.5 kcal/mol
reaction energy: +10.7 ± 0.5 kcal/mol

reactant: CN(CC[SiH2:2][CH3:1])[CH3:3]
product: CN1CC[SiH2:2][CH2:3]1.[CH4:1]
bonds: broken C1-Si2, C3-H4; formed C1-H4, Si2-C3
barrier: 86.3 ± 0.5 kcal/mol
reaction energy: +8.2 ± 0.5 kcal/mol

reactant: CN(C)C[CH2:3][SiH2:2][CH3:1]
product: CN(C)C[CH:3]=[SiH2:2].[CH4:1]
bonds: broken C1-Si2, C3-H4; formed C1-H4
barrier: 96.8 ± 0.5 kcal/mol
reaction energy: +50.4 ± 0.5 kcal/mol


reactant: CC[C@@H:1]([OH:2])[C@@H:3](F)[O:4][Br:5]
product: CC[CH:1]=[O:2].F[CH:3]=[O:4].[BrH:5]
bonds: broken C1-C3, O2-H6, O4-Br5; formed Br5-H6
barrier: 30.7 ± 2.1 kcal/mol
reaction energy: -16.5 ± 0.6 kcal/mol

reactant: C[CH2:1][C@H:2]([C@@H](F)OBr)[OH:3]
product: C[CH3:1].FC(OBr)[CH:2]=[O:3]
bonds: broken C1-C2, O3-H4; formed C1-H4
barrier: 95.2 ± 0.6 kcal/mol
reaction energy: +21.5 ± 0.6 kcal/mol


reactant: O=C(C1COC(=[CH2:1])C1=[NH:3])[SiH3:2]
product: O=C1C2COC([CH3:1])=C2[NH:3][SiH2:2]1
bonds: broken Si2-H4; formed C1-H4, Si2-N3
barrier: 47.8 ± 0.8 kcal/mol
reaction energy: -26.3 ± 0.7 kcal/mol

reactant: O=C(C1COC(=[CH2:1])C1=[NH:3])[SiH3:2]
product: O=C1C2COC(=C2[NH2:3])[CH2:1][SiH2:2]1
bonds: broken Si2-H4; formed C1-Si2, N3-H4
barrier: 51.9 ± 0.7 kcal/mol
reaction energy: +3.9 ± 0.7 kcal/mol

reactant: C=C1OCC([C:1](=[O:2])[SiH3:3])C1=N
product: C=C1OC[C@H]([C@H:1]2[O:2][SiH2:3]2)C1=N
bonds: broken Si3-H4; formed C1-H4, O2-Si3
barrier: 54.7 ± 0.7 kcal/mol
reaction energy: -2.7 ± 0.7 kcal/mol

reactant: C=C1OC[CH:1](C(=O)[SiH3])[C:2]1=[NH:3]
product: C=C(OC[CH2:1]C(=O)[SiH3])[C:2]#[N:3]
bonds: broken C1-C2, N3-H4; formed C1-H4
barrier: 93.3 ± 0.7 kcal/mol
reaction energy: +5.9 ± 0.7 kcal/mol


reactant: C=C(C)[CH2:1][CH:2](C(C)(C)C)[Br:3]
product: C=C(C)/[CH:1]=[CH:2]/C(C)(C)C.[BrH:3]
bonds: broken C1-H4, C2-Br3; formed Br3-H4
barrier: 47.5 ± 0.7 kcal/mol
reaction energy: +16.1 ± 0.7 kcal/mol

reactant: CC(C)(C)[CH:3](Br)C[C:2](C)=[CH2:1]
product: CC(C)(C)[C:3]1(Br)C[C:2]1(C)[CH3:1]
bonds: broken C3-H4; formed C1-H4, C2-C3
barrier: 75.9 ± 2.1 kcal/mol
reaction energy: +13.4 ± 0.7 kcal/mol

reactant: CC(C)(C(Br)C[C:2](C)=[CH2:1])[CH3:3]
product: CC1(C)[C@@H](Br)C[C@@H:2](C)[CH2:1][CH2:3]1
bonds: broken C3-H4; formed C1-C3, C2-H4
barrier: 108.2 ± 0.8 kcal/mol
reaction energy: -21.5 ± 0.7 kcal/mol

reactant: C=C(C)C[CH:1](Br)[C:2](C)(C)[CH3:3]
product: C=C(C)C[CH2:1]Br.C[C:2](C)=[CH2:3]
bonds: broken C1-C2, C3-H4; formed C1-H4
barrier: 108.3 ± 0.7 kcal/mol
reaction energy: +23.7 ± 0.7 kcal/mol


reactant: O=[C:1]1[C@H:2](Cl)C2=C[C@@:3]1([SiH3])CC2
product: [O+]#[C-:1].[SiH3][C:3]1=C/C(=[CH:2]\Cl)CC1
bonds: broken C1-C2, C1-C3
barrier: 2.4 ± 0.7 kcal/mol
reaction energy: -61.6 ± 0.7 kcal/mol


reactant: F[C@@H:1]1[C@@H:2]2[CH2:3][C@:4]12F
product: F/[CH:1]=[CH:2]/[C:4](F)=[CH2:3]
bonds: broken C1-C4, C2-C3
barrier: 36.5 ± 0.5 kcal/mol
reaction energy: -31.5 ± 0.4 kcal/mol

reactant: F[C@@H:1]1[C@@H:2]2[CH2:3][C@:4]12F
product: F/[CH:1]=[C:4](/F)[CH:2]=[CH2:3]
bonds: broken C1-C2, C3-C4
barrier: 44.5 ± 0.4 kcal/mol
reaction energy: -26.6 ± 0.4 kcal/mol

reactant: F[C@:4]12C[C@H:3]1[C@H:2]2[F:1]
product: F[C:4]1=[CH:2][CH:3]([F:1])C1
bonds: broken F1-C2, C3-C4; formed F1-C3
barrier: 49.5 ± 0.4 kcal/mol
reaction energy: -23.7 ± 0.4 kcal/mol

reactant: F[C@@H]1[C@@H:1]2[CH2:2][C@:3]12[F:4]
product: F[C@@H]1[C@@H:1]([F:4])[C:3]1=[CH2:2]
bonds: broken C1-C2, C3-F4; formed C1-F4
barrier: 79.4 ± 2.0 kcal/mol
reaction energy: -1.5 ± 0.4 kcal/mol

reactant: F[C@@H]1[C@@H:1]2C[C@:2]12[F:3]
product: FC1[C:1]2=[C:2]1C2.[FH:3]
bonds: broken C1-H4, C2-F3; formed F3-H4
barrier: 88.7 ± 0.4 kcal/mol
reaction energy: +54.6 ± 0.4 kcal/mol


reactant: CC[C:1]1(C)C(=[C:3]2CC2)[O:2]1
product: CC[C:1]1(C)C(=[O:2])[C:3]12CC2
bonds: broken C1-O2; formed C1-C3
barrier: 27.4 ± 2.0 kcal/mol
reaction energy: -11.9 ± 0.4 kcal/mol

reactant: C[CH2:1][C:2]1(C)C(=C2CC2)[O:3]1
product: C/[CH:1]=[C:2](/C)C(=C1CC1)[OH:3]
bonds: broken C1-H4, C2-O3; formed O3-H4
barrier: 47.8 ± 0.4 kcal/mol
reaction energy: -20.0 ± 0.4 kcal/mol

reactant: CC[C:1]1([CH3:2])C(=C2CC2)[O:3]1
product: CC[C:1](C(=C1CC1)[OH:3])=[CH2:2]
bonds: broken C1-O3, C2-H4; formed O3-H4
barrier: 49.7 ± 0.4 kcal/mol
reaction energy: -20.5 ± 0.4 kcal/mol


reactant: CCC1C[NH:1][CH2:2][S:3]N1
product: CCC(C[N:1]=[CH2:2])N[SH:3]
bonds: broken N1-H4, C2-S3; formed S3-H4
barrier: 47.9 ± 2.1 kcal/mol
reaction energy: +16.9 ± 0.6 kcal/mol

reactant: CC[CH:1]1CNC[S:2][NH:3]1
product: CC[C:1](CNC[SH:2])=[NH:3]
bonds: broken C1-H4, S2-N3; formed S2-H4
barrier: 68.8 ± 2.1 kcal/mol
reaction energy: +1.8 ± 0.6 kcal/mol


reactant: N#C[C:1]1(F)C(=[S:3])[CH2:2]1
product: N#C[C:1]1(F)C(=[CH2:2])[S:3]1
bonds: broken C1-C2; formed C1-S3
barrier: 24.4 ± 0.5 kcal/mol
reaction energy: -11.3 ± 0.5 kcal/mol

reactant: N#C[C:1]1(F)[CH2:2][C:3]1=S
product: N#C/[C:1](F)=[CH:2]\[CH:3]=S
bonds: broken C1-C3, C2-H4; formed C3-H4
barrier: 58.8 ± 0.5 kcal/mol
reaction energy: -25.1 ± 0.5 kcal/mol

reactant: N#C[C:1]1([F:2])C(=S)[CH2:3]1
product: N#C[C:1]1=[CH:3]C1=S.[FH:2]
bonds: broken C1-F2, C3-H4; formed F2-H4
barrier: 66.2 ± 0.5 kcal/mol
reaction energy: +10.5 ± 0.5 kcal/mol


reactant: C[C@@H](O)[C@@:1](CF)([CH3:2])[SH:3]
product: CC(O)[C:1](CF)=[CH2:2].[SH2:3]
bonds: broken C1-S3, C2-H4; formed S3-H4
barrier: 73.0 ± 0.6 kcal/mol
reaction energy: +23.1 ± 0.6 kcal/mol

reactant: C[C@@H](O)[C@@:1](C)([SH:2])[CH2:3]F
product: CC(O)/[C:1](C)=[CH:3]/F.[SH2:2]
bonds: broken C1-S2, C3-H4; formed S2-H4
barrier: 73.6 ± 0.6 kcal/mol
reaction energy: +20.0 ± 0.6 kcal/mol

reactant: C[C@](S)(CF)[C@@H:2]([CH3:1])[OH:3]
product: CC(S)(CF)[CH:2]=[CH2:1].[OH2:3]
bonds: broken C1-H4, C2-O3; formed O3-H4
barrier: 73.8 ± 0.6 kcal/mol
reaction energy: +15.3 ± 0.6 kcal/mol

reactant: C[C@@H](O)[C@@:1](C)([SH:2])[CH2:3]F
product: CC(O)[C:1](C)=[S:2].F[CH3:3]
bonds: broken C1-C3, S2-H4; formed C3-H4
barrier: 86.1 ± 0.6 kcal/mol
reaction energy: +20.1 ± 0.6 kcal/mol

reactant: C[C@@H:1]([OH:2])[C@@:3](C)(S)CF
product: C[CH:1]=[O:2].C[CH:3](S)CF
bonds: broken C1-C3, O2-H4; formed C3-H4
barrier: 91.0 ± 0.6 kcal/mol
reaction energy: +14.5 ± 0.6 kcal/mol